Isomers by computed energy, kcal/mol (gas phase, no zero-point energy; best shapes found)

isomer,energy
CC1=CCCC(C)(N)O1,0.0
CC(=N)CCCC(C)=O,2.6 ± 0.6
C[C@H]1O[C@@]2(C)CC[C@@H]1N2,2.7 ± 0.6
CC(=N)CC/C=C(/C)O,8.4 ± 0.6
C=C=CCCC(C)(N)O,34.2 ± 0.6

isomer,energy
C/N=C1\C[C@H](N)C[C@H]1C,0.0
C/N=C1\C[C@H](N)C[C@@H]1C,0.2 ± 0.6
C/N=C(/C)C(C)/C=C/N,15.8 ± 0.6
C=C(NC)C(C)CC=N,16.5 ± 0.6
C=C(NC)C(C)/C=C/N,17.6 ± 0.6

isomer,energy
C=C1O[C@@H](OC)O[C@H]1Br,0.0
COC(O)OC=C=CBr,27.4 ± 0.6
C#C[C@H](Br)O[C@@H](O)OC,28.3 ± 0.6
CO[C@H](O)O[C@@H]1C=C1Br,43.4 ± 0.6

isomer,energy
CC=C=C(C)C(=O)C(C)C,0.0
CC=C=C(C)[C@]1(O)C[C@H]1C,25.0 ± 0.4
C/C=C\[C@]1(C)O[C@]12C[C@H]2C,31.6 ± 0.4

isomer,energy
C[C@H]1[C@@H](S)OP[C@@H]1C,0.0
CCC(C)POC=S,8.8 ± 0.6
C[C@@H](C=S)[C@@H](C)PO,11.0 ± 0.6
CC(=P)[C@@H](C)[C@H](O)S,26.2 ± 0.6

isomer,energy
C/C=C(/CO)C(=O)SN,0.0
C=C/C(CO)=C(/O)SN,12.7 ± 0.6
NSC1(O)CC=C1CO,22.5 ± 0.6
NS[C@]12CC[C@@]1(CO)O2,34.5 ± 0.6

isomer,energy
O=C1C[C@H]2S[C@@H]12,0.0
C=C1C=CSO1,3.1 ± 2.0
C1=C2CC1SO2,101.7 ± 2.0

isomer,energy
CC(C)B(N)Br,0.0
CB(N)C(C)Br,17.8 ± 0.5
CB(N)CCBr,19.9 ± 0.5
CC1[NH2+][B-]1(C)Br,30.2 ± 0.5

isomer,energy
O=C1CCCO1,0.0
CCC1OC1=O,32.3 ± 0.2
O=CC1(O)CC1,34.2 ± 0.2
OC1(O)C=CC1,41.3 ± 0.2
OC1=CCC1O,43.6 ± 0.2
O[C@]12CC[C@H]1O2,53.8 ± 0.2

isomer,energy
CNCC1(O)COC1,0.0
COC1(CO)CNC1,5.0 ± 0.6
COC1(CN)COC1,6.6 ± 0.6
COCC1(CN)CO1,6.9 ± 0.6